Computed reactions, easiest found (gas phase, no zero-point energy; products apart; from a machine-learned potential, ±0.6 kcal/mol)

CC(=O)C(C)NCS
* CC(=O)C(C)[NH2+]C[S-], activation energy 33.5 kcal/mol, ΔE = 20.1 kcal/mol
* C[C@@H]1NCS[C@]1(C)O, activation energy 40.7 kcal/mol, ΔE = -7.6 kcal/mol
* C=NC(C)C(C)=O.S, activation energy 42.8 kcal/mol, ΔE = 18.5 kcal/mol
* C[C@@H]1NCS[C@@]1(C)O, activation energy 44.5 kcal/mol, ΔE = -7.0 kcal/mol
* C.CC1NCSC1=O, activation energy 70.2 kcal/mol, ΔE = -4.3 kcal/mol
* C/C(O)=C(/C)NCS, activation energy 72.4 kcal/mol, ΔE = 11.2 kcal/mol